Loss of chloride, calculated reaction energy and barrier (gas phase, electronic energies; products in contact; closed-shell steps only; ±0.6 kcal/mol)

(reaction energy, barrier; kcal/mol)
COC(Cl)CC[O-] | CO/C=C/CO.[Cl-] | -39 | 29
[O-]CCC(Cl)CCl | ClC1CCOC1.[Cl-] | -39 | 10
C=CCC(Cl)CC[O-] | C=C/C=C/CCO.[Cl-] | -36 | 4
C=C(C)C(Cl)CC[O-] | C=C(C)/C=C/CO.[Cl-] | -38 | 32
CC(C)(C)C(Cl)CC[O-] | CC(C)(C)C1CCO1.[Cl-] | -26 | 13
CN(C)C(Cl)CC[O-] | CN(C)/C=C/CO.[Cl-] | -36 | 33
N#Cc1ccc(C(Cl)CC[O-])cc1 | N#CC1=C[C@@H]2C(=CC[C@H]2O)C=C1.[Cl-] | -14 | 69
[O-]CCC(Cl)c1cccs1 | C1=CC2OCCC=C2S1.[Cl-] | -18 | 15
[O-]CCC(Cl)Cc1ccccc1 | OC/C=C\Cc1ccccc1.[Cl-] | -26 | 41
N#CCC(Cl)CC[O-] | N#CCC1CCO1.[Cl-] | -19 | 16
[O-]CCC(Cl)c1ccc(F)cc1 | OC/C=C\c1ccc(F)cc1.[Cl-] | -29 | 33
[O-]CCC(Cl)c1ccc(Cl)cc1 | OC/C=C\c1ccc(Cl)cc1.[Cl-] | -29 | 40
C[Si](C)(C)C(Cl)CC[O-] | C[Si](C)(C)C1CCO1.[Cl-] | -17 | 9
C=C1N=CC(N)(Cl)/C(=C\N)S1 | CC1=[S+]/C(=C/N)C(=N)C=N1.[Cl-] | 16 | 63
CC(Cl)CC[O-] | C=CCCO.[Cl-] | -31 | 9